Computed reactant, transition state and product (gas phase, no zero-point energy; from a machine-learned potential, ±0.8 kcal/mol)

CCSC(F)C(=C=C=S)CN → CC=S.NC/C(C=C=S)=C/F

Start (Å)
C -1.78 1.51 -2.24
C -0.96 1.19 -1.00
S 0.55 0.33 -1.52
C 1.48 0.32 0.03
F 1.76 1.60 0.44
C 0.72 -0.42 1.09
C -0.02 0.23 1.97
C -0.70 0.99 2.72
S -1.58 1.90 3.66
C 0.81 -1.93 1.10
N 1.47 -2.47 -0.08
H -2.04 0.60 -2.78
H -1.23 2.17 -2.91
H -2.70 2.01 -1.95
H -1.52 0.56 -0.31
H -0.67 2.10 -0.47
H 2.41 -0.20 -0.20
H -0.19 -2.33 1.28
H 1.42 -2.20 1.97
H 1.70 -3.44 0.06
H 0.87 -2.41 -0.89

Saddle point (Å), 37.1 kcal/mol above the start
C -1.78 1.55 -1.94
C -0.43 1.65 -1.29
S 0.73 0.46 -1.66
C 1.64 0.32 -0.01
F 2.02 1.58 0.39
C 0.66 -0.32 0.84
C -0.48 0.42 1.14
C -1.35 0.31 2.13
S -2.36 0.36 3.32
C 0.81 -1.78 1.18
N 1.37 -2.51 0.05
H -2.15 0.53 -1.92
H -1.76 1.87 -2.99
H -2.50 2.19 -1.42
H -0.71 1.19 0.27
H -0.05 2.63 -1.05
H 2.51 -0.29 -0.23
H -0.16 -2.14 1.53
H 1.51 -1.88 2.02
H 1.60 -3.46 0.33
H 0.69 -2.57 -0.70

Product (Å), 6.3 kcal/mol from the start
C -1.16 1.05 -1.76
C -0.02 0.95 -2.72
S 0.80 -0.39 -3.07
C 1.51 0.62 0.51
F 1.64 1.96 0.52
C 0.49 0.02 1.14
C -0.49 0.82 1.86
C -1.55 0.31 2.45
S -2.81 -0.27 3.16
C 0.32 -1.47 1.10
N 1.25 -2.10 0.17
H -1.40 0.09 -1.32
H -2.03 1.46 -2.28
H -0.91 1.76 -0.97
H -0.34 1.89 1.94
H 0.26 1.88 -3.21
H 2.29 0.11 -0.03
H -0.73 -1.68 0.87
H 0.50 -1.87 2.10
H 1.24 -3.10 0.31
H 0.96 -1.92 -0.78

Bond lengths, start to saddle to product (Å; atoms in order): C2–H15 1.09, 1.65, 4.76; S3–C4 1.81, 1.88, 3.79; C7–H15 2.75, 1.19, 1.08